Calculated barriers (gas phase, no zero-point energy; relative to separate molecules; closed-shell steps only)

reactant: C/[C:1](C=N)=[CH:2]/N.FC[N:4]=C=[NH:3]
product: C[C:1](C=N)([CH2:2]N)[N:4](C#[N:3])CF
bonds: broken N3–H5; formed C1–N4, C2–H5
barrier: 40 ± 1 kcal/mol

reactant: C/[C:1](C=N)=[CH:2]/N.N=[C:3]=N[CH2:4]F
product: C[C@@H:1](C=N)[C@H:2](N)[C:3](=N)/N=[CH:4]\F
bonds: broken C4–H5; formed C1–H5, C2–C3
barrier: 42 ± 1 kcal/mol

reactant: CC#[C:1][CH:2]1CCC/C1=C(\C)[OH:3]
product: CC#[CH:1].CC(C1=[CH:2]CCC1)=[O:3]
bonds: broken C1–C2, O3–H4; formed C1–H4
barrier: 50 ± 1 kcal/mol

reactant: C/[C:4](O)=[C:3]1\CCCC1[C:2]#C[CH3:1]
product: C[C@@H:4](O)[C@:3]12CCC[C@H]1[C:2]2=C=[CH2:1]
bonds: broken C1–H5; formed C2–C3, C4–H5
barrier: 65 ± 1 kcal/mol

reactant: CC#CC1CCC/[C:1]1=C(\C)[OH:2]
product: CC#C[C@@H]1CCC[C@H:1]1C(C)=[O:2]
bonds: broken O2–H3; formed C1–H3
barrier: 65 ± 1 kcal/mol

reactant: C/C(=C1\CCC[CH:3]1[C:2]#[C:1]C)[OH:4]
product: CC(C1=[C:3](/[CH:2]=[CH:1]/C)CCC1)=[O:4]
bonds: broken C3–H5, O4–H6; formed C1–H6, C2–H5
barrier: 67 ± 1 kcal/mol

reactant: COCOC/[NH+]=C(/C)[O:1][CH2:2][O:3][CH3:4]
product: COCOC/[NH+]=C(/C)[O:1][CH3:4].[CH2:2]=[O:3]
bonds: broken O1–C2, O3–C4; formed O1–C4
barrier: 73 ± 1 kcal/mol

reactant: F/[CH:1]=[C:2]1/OP1.OC1O[CH:3]=N[PH:4]1
product: O[C@H]1O[C@@H:3]([C@@H:1](F)[C@H:2]2OP2)N=[P:4]1
bonds: broken P4–H5; formed C1–C3, C2–H5
barrier: 26 ± 1 kcal/mol

reactant: C=C1CSC=C=[N:1][S:2]1
product: C=C(C/[S+]=C\C#[N:1])[S-:2]
bonds: broken N1–S2
barrier: 15 ± 2 kcal/mol

reactant: [SiH3][C@H]1C[CH2:3][C@@:2]1(Cl)/N=N\[CH3:1]
product: [SiH3]C(C[CH3:3])/[C:2](Cl)=N/N=[CH2:1]
bonds: broken C1–H4, C2–C3; formed C3–H4
barrier: 60 ± 1 kcal/mol

reactant: C/N=[N:1]\[C@:2]1(Cl)CC[C@@H:3]1[SiH3:4]
product: C/N=[N+:1]1\[C-:2](Cl)CC[CH2:3][SiH2:4]1
bonds: broken C2–C3, Si4–H5; formed N1–Si4, C3–H5
barrier: 65 ± 1 kcal/mol

reactant: O=C(CB(O)O)[S+:1]([CH3:2])[BH3-:3]
product: O=C(CB(O)O)[S:1][BH2:3].[CH4:2]
bonds: broken S1–C2, B3–H4; formed C2–H4
barrier: 73 ± 1 kcal/mol

reactant: O=C[C@@H:4]1CC[C@@H:3]1[O:2][NH2:1]
product: O=C[CH:4](CC[CH:3]=[O:2])[NH2:1]
bonds: broken N1–O2, C3–C4; formed N1–C4
barrier: 56 ± 2 kcal/mol

reactant: N/C(S)=[C:2](\C=[CH2:1])[N:3]=[NH:4]
product: NC(S)=[C:2]=C[CH3:1].[N:3]#[N:4]
bonds: broken C2–N3, N4–H5; formed C1–H5
barrier: 26 ± 1 kcal/mol

reactant: N=N/C(C=[CH2:1])=C(\S)[NH2:2]
product: N=N/C(=C/[CH3:1])C(S)=[NH:2]
bonds: broken N2–H3; formed C1–H3
barrier: 29 ± 1 kcal/mol

reactant: C=C/C(N=N)=C(\[NH2:1])[SH:2]
product: C=C/C(=N\[NH-])C(=[NH:1])[SH2+:2]
bonds: broken N1–H3; formed S2–H3
barrier: 60 ± 1 kcal/mol

reactant: C=C/C(N=[NH:1])=C(/S)[NH2:2]
product: C=C/C(=N\[NH2:1])C(S)=[NH:2]
bonds: broken N2–H3; formed N1–H3
barrier: 82 ± 2 kcal/mol

reactant: CO[C:3](O)(C(C)=[CH2:4])[CH2:2]C=[CH2:1]
product: CO/[C:3](O)=C(\C)[CH2:4][CH2:1]C=[CH2:2]
bonds: broken C2–C3; formed C1–C4
barrier: 37 ± 1 kcal/mol

reactant: C=C(C)[C:3](OC)([CH2:2]C=[CH2:1])[OH:4]
product: C([CH3:1])=[CH2:2].C=C(C)[C:3](OC)=[O:4]
bonds: broken C2–C3, O4–H5; formed C1–H5
barrier: 42 ± 1 kcal/mol

reactant: C=CC[C:1](C(=C)C)([OH:2])[O:3]C
product: C=CC[C:1](C(=C)C)=[O:2].C[OH:3]
bonds: broken C1–O3, O2–H4; formed O3–H4
barrier: 44 ± 1 kcal/mol

reactant: C=CC[C:1](O)(C(C)=[CH2:4])[O:2][CH3:3]
product: C=CC[C:1](O)=C(C)[CH3:4].[O:2]=[CH2:3]
bonds: broken C1–O2, C3–H5; formed C4–H5
barrier: 50 ± 1 kcal/mol

reactant: C=C[CH2:1][C:2](OC)(C(=C)C)[OH:3]
product: C=C/[CH:1]=[C:2](/OC)C(=C)C.[OH2:3]
bonds: broken C1–H4, C2–O3; formed O3–H4
barrier: 66 ± 1 kcal/mol

reactant: C=CC[C:1](OC)([OH:2])[C:3](=C)C
product: C=CC[C:1](OC)=[O:2].C=[CH:3]C
bonds: broken C1–C3, O2–H4; formed C3–H4
barrier: 79 ± 1 kcal/mol

reactant: CC(=[O:1])[N:2](N)[CH2:3][NH2:4]
product: C/C([OH:1])=[N:2]\N.[CH2:3]=[NH:4]
bonds: broken N2–C3, N4–H5; formed O1–H5
barrier: 42 ± 1 kcal/mol

reactant: C[C:1](=O)[N:2](N)[CH2:3][NH2:4]
product: C[C:1](=O)[NH2:4].N[N:2]=[CH2:3]
bonds: broken C1–N2, C3–N4; formed C1–N4
barrier: 59 ± 1 kcal/mol

reactant: NCN(N)C([CH3:1])=[O:2]
product: NCN(N)C(=[CH2:1])[OH:2]
bonds: broken C1–H3; formed O2–H3
barrier: 69 ± 1 kcal/mol

reactant: CC(=O)[N:1]([NH2:2])[CH2:3]N
product: CC(=O)/[N:1]=[CH:3]\N.[NH3:2]
bonds: broken N1–N2, C3–H4; formed N2–H4
barrier: 71 ± 1 kcal/mol

reactant: CC(=O)N([NH2:1])[CH2:2]N
product: CC(=O)N([NH3+:1])[CH-:2]N
bonds: broken C2–H3; formed N1–H3
barrier: 72 ± 1 kcal/mol

reactant: O=[C:1]1C=[C:2](O)[CH2:3][S:4]1
product: O=[C:1]=C[CH:2](O)[CH:3]=[S:4]
bonds: broken C1–S4, C3–H5; formed C2–H5
barrier: 62 ± 1 kcal/mol

reactant: O=C1SCC([OH:2])=[CH:1]1
product: O=C1SCC(=[O:2])[CH2:1]1
bonds: broken O2–H3; formed C1–H3
barrier: 66 ± 1 kcal/mol

reactant: OC1=[CH:2]C(=[O:1])SC1
product: OC1=[C:2]=C([OH:1])SC1
bonds: broken C2–H3; formed O1–H3
barrier: 72 ± 1 kcal/mol

reactant: O=C1C=[C:1]([OH:2])[CH2:3]S1
product: O=C(C=[C:1]=[O:2])S[CH3:3]
bonds: broken C1–C3, O2–H4; formed C3–H4
barrier: 90 ± 1 kcal/mol